Isomers, calculated energies in kJ/mol (electronic energies, gas phase; best shapes found; from a machine-learned potential, ±3 kJ/mol)

C=C(ON)C(C)CC(N)=O  0
CC1=C(ON)COC(N)C1  70
C=C1C[C@H](N)OC[C@H]1ON  84
CC(C)=C(COC=N)ON  116
C/C(CC=N)=C(/CO)ON  140

---

COP(OC)OCCC#N  0
COC1=NP(OC)OCC1  7
COP(OC)OCC=C=N  119

---

C/C(C=O)=C(\C)CF  0
C/C(C=O)=C(/C)CF  1
CC1=COC1(C)CF  83

---

CN1C(=S)CC(=O)C1N  0
CN1C(=S)C=C(O)C1N  16
CNC(=S)CC(=O)C=N  55
C[NH+]1C(=S)C=C([O-])C1N  73
CN1C(=[NH2+])C(=O)CC1[S-]  93
CN1C(=S)C[C@]2(O)N[C@H]12  97
CN(C=[NH2+])C(=S)/C=C/[O-]  124

---

C[C@@]12CCCN1[C@H](N)SC2  0
C[C@@H]1C[C@@H]2CS[C@@H](N)N2C1  8
C=CCN1[C@H](C)CS[C@H]1N  88
C=CCN(C=N)C(C)CS  111
C=CCNC(C)CSC=N  136

---

CC(C)OC(=S)CF  0
C[C@H]1C[C@@](F)(CS)O1  10
CC1(C)OC1(F)CS  33
CC(C)OC1(F)CS1  34
CC(C)OC(F)C=S  41
CC(C)O/C(F)=C/S  42

---

NC(=O)C(N)(O)CB(O)O  0
N[C@@]1(O)CB(O)O[C@]1(N)O  73
N=C(O)C(N)(O)CB(O)O  80

---

C/C=C1\OCC(C)C1=C=O  0
C[C@H]1C(=C=C=O)OC[C@H]1C  12
C=C(C)C(C)C(O)=C=C=O  44
C=CCO/C(C=C=O)=C/C  87
C=CC(C)COC=C=C=O  109
CC1=C(C#CO)OCC1C  120
C=CC(C)COC#CC=O  186

---

C[C@]1(O)C(=O)CCS[C@@H]1Cl  0
C[C@]1([C@H](S)Cl)OCCC1=O  25
C[C@]1([C@H](S)Cl)OCC=C1O  72
C[C@]1([C@H](S)Cl)[OH+]CC=C1[O-]  268

---

CCC(=N)[SiH2]CCN  0
CCC(N)[SiH2]CC=N  3
CCC1NNCC[SiH2]1  66
C=C[SiH2]C(CC)NN  128
C=CNNC([SiH3])CC  161
CC/C=[NH+]/NCC[SiH2-]  352